Calculated reaction energies (electronic energies, gas phase; relative to separate molecules; products apart, ions in contact; closed-shell steps only)

reactant: C=C(C)C/[CH:1]=[N:2]\[OH2+:3]
product: C=C(C)C[C:1]#[NH+:2].[OH2:3]
bonds: broken C1–H4, N2–O3; formed N2–H4
reaction energy: -192 ± 2 kJ/mol

reactant: Cl[C:3]1=C([NH:2][OH:1])CCO1
product: Cl[C:3]1([OH:1])OCCC1=[NH:2]
bonds: broken O1–N2; formed O1–C3
reaction energy: -207 ± 2 kJ/mol

reactant: Cl[C:2]1=C(N[OH:1])CCO1
product: Cl[CH:2]1OCC/C1=[NH+]/[O-:1]
bonds: broken O1–H3; formed C2–H3
reaction energy: -13 ± 2 kJ/mol

reactant: ON[C:1]1=C(Cl)[O:2][CH2:3]C1
product: ON[C:1]1(C(Cl)=[O:2])C[CH2:3]1
bonds: broken O2–C3; formed C1–C3
reaction energy: -32 ± 2 kJ/mol

reactant: ON[C:1]1=C(Cl)O[CH2:2]C1
product: ON[CH:1]1C[CH-:2][O+]=C1Cl
bonds: broken C2–H3; formed C1–H3
reaction energy: 192 ± 9 kJ/mol

reactant: CC(=[C:1]=O)[C@:2]1(O)[C@@H](C)N[CH2:3]1
product: CC1=[C:2](O)C(C)N[CH2:3][C:1]1=O
bonds: broken C2–C3; formed C1–C3
reaction energy: -159 ± 3 kJ/mol

reactant: CC(=[C:1]=O)[C@@:2]1(O)CN[C@@H:3]1C
product: CC1=[C:2](O)CN[CH:3](C)[C:1]1=O
bonds: broken C2–C3; formed C1–C3
reaction energy: -156 ± 3 kJ/mol

reactant: C[C@H]1NC[C@@:2]1([C:1](C)=C=O)[OH:3]
product: CC1NC[C:2]1=[O:3].C[CH:1]=C=O
bonds: broken C1–C2, O3–H4; formed C1–H4
reaction energy: 53 ± 3 kJ/mol

reactant: CC(=C=O)[C@:1]1([OH:2])[C@@H](C)N[CH2:3]1
product: CC(=C=O)[C:1]1=[CH:3]NC1C.[OH2:2]
bonds: broken C1–O2, C3–H4; formed O2–H4
reaction energy: 57 ± 3 kJ/mol

reactant: C1OC([OH:3])CS1.CC1S[SiH2:2][O:1]1
product: C[C@H](S[SiH2:2][O:3][C@H]1CSCO1)[OH:1]
bonds: broken O1–Si2, O3–H4; formed O1–H4, Si2–O3
reaction energy: -85 ± 3 kJ/mol

reactant: FC#C[C@H:1]1[CH2:2][C@@H:3]1F
product: FC#C[CH2:1]/[CH:2]=[CH:3]/F
bonds: broken C1–C3, C2–H4; formed C1–H4
reaction energy: -30 ± 2 kJ/mol

reactant: FC#C[C@H:1]1[CH2:2][C@@H:3]1F
product: FC#C/[CH:1]=[CH:2]/[CH2:3]F
bonds: broken C1–C3, C2–H4; formed C3–H4
reaction energy: -39 ± 2 kJ/mol

reactant: C[Se:3][CH:2](S)C=[CH2:1]
product: C[Se:3][CH2:1]/C=[CH:2]\S
bonds: broken C2–Se3; formed C1–Se3
reaction energy: -9 ± 2 kJ/mol

reactant: C=C[CH:1]([Se:2]C)[SH:3]
product: C=C[CH:1]=[S:3].C[SeH:2]
bonds: broken C1–Se2, S3–H4; formed Se2–H4
reaction energy: 77 ± 2 kJ/mol

reactant: C[Se]C([CH:2]=[CH2:1])[SH:3]
product: C[Se][C@@H]1[C@@H:2]([CH3:1])[S:3]1
bonds: broken S3–H4; formed C1–H4, C2–S3
reaction energy: -24 ± 2 kJ/mol

reactant: C[Se][CH:3]([CH:2]=[CH2:1])[SH:4]
product: C[Se][C@@H:3]1[CH2:1][C@H:2]1[SH:4]
bonds: broken C3–S4; formed C1–C3, C2–S4
reaction energy: 24 ± 2 kJ/mol

reactant: CC([C:1]#[C:2]N)[S:3][NH2:4]
product: CC1/[C:1](=[CH:2]\N)[S:3]1=[NH:4]
bonds: broken N4–H5; formed C1–S3, C2–H5
reaction energy: 93 ± 2 kJ/mol

reactant: C[CH:1](C#C[NH2:2])[S:3]N
product: C[CH:1]=C=C=[NH:2].N[SH:3]
bonds: broken C1–S3, N2–H4; formed S3–H4
reaction energy: 107 ± 2 kJ/mol

reactant: CC(SN)[C:1]#C[NH2:2]
product: CC(SN)[CH:1]=C=[NH:2]
bonds: broken N2–H3; formed C1–H3
reaction energy: -53 ± 2 kJ/mol

reactant: c1cc[c:5](C[CH2:2]/[CH:1]=[N:3]/[OH2+:4])cc1
product: C1=C[C:5]2(C=C[CH+]1)C[CH2:2]2.[CH:1]#[N:3].[OH2:4]
bonds: broken C1–C2, N3–O4; formed C2–C5
reaction energy: -107 ± 3 kJ/mol

reactant: C(/CCc1ccccc1)=[N:1]\[OH2+:2]
product: C(/CCc1ccccc1)=[NH+:1]\[OH:2]
bonds: broken O2–H3; formed N1–H3
reaction energy: -103 ± 3 kJ/mol

reactant: [OH2+]/[N:2]=[CH:1]/CCc1c[cH:4]cc[cH:3]1
product: [OH2+][N:2]1[C@H:1]2CCC3=C[C@H:4]2C=C[C@@H:3]31
bonds: formed C1–C4, N2–C3
reaction energy: 280 ± 4 kJ/mol